Dissociation, calculated barrier and reaction energy (gas phase, electronic energies; products apart, ions in contact; closed-shell steps only; from a machine-learned potential)

(barrier, reaction energy; kJ/mol)
COC(C)=[N+]=[N-] | C[C]OC.N#N | 36 ± 2 | -32 ± 2
COC(N)(Br)CN | COC(=[NH2+])CN.[Br-] | 39 ± 2 | +13 ± 2
CC(=[N+]=[N-])Oc1ccccc1 | C[C]Oc1ccccc1.N#N | 41 ± 3 | -17 ± 3
NCCOC(N)(O)Cl | NCCOC(=[NH2+])O.[Cl-] | 42 ± 2 | -16 ± 2
CC(O)=[N+]=[N-] | C[C]O.N#N | 42 ± 2 | -57 ± 2
CC(N)=[N+]=[N-] | C[C]N.N#N | 42 ± 2 | -86 ± 2
CC(F)=[N+]=[N-] | C[C]F.N#N | 52 ± 1 | -11 ± 2
CC(=O)OC(C)=[N+]=[N-] | C[C]OC(C)=O.N#N | 60 ± 2 | +13 ± 2
CCNC(C)(C)Cl | CC[NH+]=C(C)C.[Cl-] | 66 ± 2 | +20 ± 2
C=C=C(C)C(Cl)NC | C=C=C(C)/C=[NH+]/C.[Cl-] | 67 ± 2 | +13 ± 2
CC(=[N+]=[N-])S(C)=O | C[C]S(C)=O.N#N | 91 ± 2 | +4 ± 2
COC(C)(NO)ON | CO/C(C)=[NH+]\O.N[O-] | 262 ± 9 | +238 ± 9